Computed activation energies (gas phase, electronic energies; machine-learned potential, ±0.6 kcal/mol)

From CC[C@@]1(Cl)C(=O)[C@@H]1O
→ CC/C(Cl)=C(/O)C=O: barrier 4 kcal/mol
→ CC/C(Cl)=C/O.[C-]#[O+]: barrier 27 kcal/mol  (retro-[2+1] cycloaddition)